Calculated reactions, lowest barriers found (electronic energies, gas phase; reactants and products apart; machine-learned potential)

Reactant: CBC.CC(=O)Oc1ccc[nH]1
Product: CB(C)C1CC=C(OC(C)=O)N1
Barrier: 57 ± 4 kJ/mol
Reaction energy: -36 ± 4 kJ/mol

Reactant: CBC.CC(=O)Oc1ccc[nH]1
Product: CB(C)[C@@H]1C=C[C@@H](OC(C)=O)N1
Barrier: 123 ± 4 kJ/mol
Reaction energy: -55 ± 4 kJ/mol

Reactant: C=P(C)(C)C.FCc1ccc[nH]1
Product: CP1(C)(C)CC2(CF)C=CC1N2
Barrier: 173 ± 4 kJ/mol
Reaction energy: 47 ± 4 kJ/mol

Reactant: C=C1CNCP1.O=CC=C=C=S
Product: OC(C=C=C=S)CC1=PCNC1
Barrier: 80 ± 4 kJ/mol
Reaction energy: -83 ± 4 kJ/mol

Reactant: O=C(F)C12C[BH-]1[SH+]2
Product: C=C(BS)C(=O)F
Barrier: 102 ± 2 kJ/mol
Reaction energy: -164 ± 2 kJ/mol

Reactant: O=C(F)C12C[BH-]1[SH+]2
Product: [BH2-]=CC(=[SH+])C(=O)F
Barrier: 187 ± 2 kJ/mol
Reaction energy: -19 ± 2 kJ/mol

Reactant: O=C(F)C12C[BH-]1[SH+]2
Product: O=C=C(S)CBF
Barrier: 205 ± 2 kJ/mol
Reaction energy: -148 ± 2 kJ/mol

Reactant: O=C(F)C12C[BH-]1[SH+]2
Product: CBC(=S)C(=O)F
Barrier: 240 ± 2 kJ/mol
Reaction energy: -38 ± 2 kJ/mol

Reactant: CC(=O)CCSC(=O)CN(C)C
Product: C=CC(C)=O.CN(C)CC(O)=S
Barrier: 208 ± 4 kJ/mol
Reaction energy: 113 ± 4 kJ/mol

Reactant: CC(=O)CCSC(=O)CN(C)C
Product: CC(=O)CCS.CN(C)C=C=O
Barrier: 293 ± 4 kJ/mol
Reaction energy: 172 ± 4 kJ/mol

Reactant: CC(=O)CCSC(=O)CN(C)C
Product: C=CC(C)=O.CN(C)CC(=O)S
Barrier: 314 ± 4 kJ/mol
Reaction energy: 104 ± 4 kJ/mol

Reactant: CC(=O)CCSC(=O)CN(C)C
Product: C/C(O)=C/CSC(=O)CN(C)C
Barrier: 316 ± 4 kJ/mol
Reaction energy: 24 ± 4 kJ/mol

Reactant: CC(=O)CCSC(=O)CN(C)C
Product: C.CN(C)CC(=O)SCC=C=O
Barrier: 405 ± 4 kJ/mol
Reaction energy: 114 ± 4 kJ/mol

Reactant: C1=CCC=C1.FC(F)c1ccc[nH]1
Product: FC(F)[C@@]12NC=C[C@@H]1[C@H]1C=C[C@@H]2C1
Barrier: 113 ± 4 kJ/mol
Reaction energy: -35 ± 4 kJ/mol

Reactant: C1=CCC=C1.FC(F)c1ccc[nH]1
Product: FC(F)C1=C[C@@H]2[C@H](N1)[C@H]1C=C[C@@H]2C1
Barrier: 123 ± 4 kJ/mol
Reaction energy: -27 ± 4 kJ/mol

Reactant: C1=CCC=C1.FC(F)c1ccc[nH]1
Product: FC(F)C1=C[C@@H]([C@H]2C=CCC2)C=N1
Barrier: 189 ± 4 kJ/mol
Reaction energy: -12 ± 4 kJ/mol

Reactant: C1=CCC=C1.FC(F)c1ccc[nH]1
Product: FC(F)c1cccn1C1C=CCC1
Barrier: 195 ± 4 kJ/mol
Reaction energy: -72 ± 4 kJ/mol

Reactant: C1=CCC=C1.FC(F)c1ccc[nH]1
Product: FC(F)c1cc(C2C=CCC2)c[nH]1
Barrier: 199 ± 4 kJ/mol
Reaction energy: -85 ± 4 kJ/mol

Reactant: C1=CCC=C1.FC(F)c1ccc[nH]1
Product: FC(F)=C1NC=C[C@@H]1[C@H]1C=CCC1
Barrier: 210 ± 9 kJ/mol
Reaction energy: 43 ± 4 kJ/mol

Reactant: CC(=O)NCSC(=O)CCl
Product: C=NC(C)=O.OC(=S)CCl
Barrier: 153 ± 3 kJ/mol
Reaction energy: 156 ± 3 kJ/mol

Reactant: CC(=O)NCSC(=O)CCl
Product: C/C(O)=N\CSC(=O)CCl
Barrier: 204 ± 3 kJ/mol
Reaction energy: 59 ± 3 kJ/mol

Reactant: CC(=O)NCSC(=O)CCl
Product: C=N.CC(=O)OC(=S)CCl
Barrier: 214 ± 3 kJ/mol
Reaction energy: 177 ± 3 kJ/mol

Reactant: CC(=O)NCSC(=O)CCl
Product: C=C(O)NCSC(=O)CCl
Barrier: 285 ± 3 kJ/mol
Reaction energy: 104 ± 3 kJ/mol

Reactant: CC(=O)NCSC(=O)CCl
Product: C.O=C=NCSC(=O)CCl
Barrier: 372 ± 3 kJ/mol
Reaction energy: 81 ± 3 kJ/mol

Reactant: C1=CNCN=1
Product: C=[NH+][CH-]C#N
Barrier: 65 ± 2 kJ/mol
Reaction energy: -149 ± 1 kJ/mol

Reactant: C1=CNCN=1
Product: [c-]1c[nH]c[nH+]1
Barrier: 124 ± 1 kJ/mol
Reaction energy: -147 ± 1 kJ/mol

Reactant: C1=CNCN=1
Product: [C]1C=NCN1
Barrier: 262 ± 1 kJ/mol
Reaction energy: -119 ± 1 kJ/mol